Easiest reactions found, calculated (gas phase, electronic energies; products apart; from a machine-learned potential, ±3 kJ/mol)

reaction, barrier, reaction energy (kJ/mol)
CC/C=C(/NCC)C(C)(O)O -> CC/C=C(/NCC)C(C)=O.O | 189 | 32
CC/C=C(/NCC)C(C)(O)O -> C.C=N/C(=C/CC)C(C)(O)O | 440 | 84